Loss of methane: 10 computed examples (electronic energies, gas phase; products apart; closed-shell steps only; machine-learned potential)

(barrier, reaction energy; kcal/mol)
CC/C=C\PC | C.C/C=C/C=P | 72 ± 1 | 17 ± 1
CC(=O)CC(=O)C(C)O | C.CC1OC(=O)CC1=O | 75 ± 1 | -3 ± 1
CC1C=C1S | C.S=C1C=C1 | 74 ± 1 | 12 ± 1
CN/C(C)=N/O | C.CN=C=NO | 105 ± 1 | 34 ± 1
CCPC(=N)CF | C.C=PC(=N)CF | 91 ± 2 | 22 ± 1
CC(C)OC(C)(O)C(C)C | C.CC(C)OC(=O)C(C)C | 76 ± 1 | -7 ± 1
CC1=CCC[C@H](S)[C@@H]1C | C.CC1=CC(S)CC=C1 | 83 ± 1 | 18 ± 1
CC/C=C\PC | C.C=C/C=P/C | 72 ± 1 | 16 ± 1
C=C/C(=C/[SiH3])C(C)(F)CCl | C.C=C/C(C=[SiH2])=C(\F)CCl | 96 ± 1 | 37 ± 1
CC1CC(C)(C)CN=N1 | C.CC1(C)C=NN=CC1 | 74 ± 1 | 12 ± 1